Computed activation energies (gas phase, no zero-point energy; closed-shell steps only; ±2 kJ/mol)

C[C:1](=[NH:2])[N:3](C)C → C[C:1]#[N:2].C[NH:3]C (loss of dimethylamine): broken C1–N3, N2–H4; formed N3–H4; activation energy 254 kJ/mol

CN(C)C([CH3:1])=[NH:2] → CN(C)C(=[CH2:1])[NH2:2] ([1,3] hydrogen shift): broken C1–H3; formed N2–H3; activation energy 261 kJ/mol

C[N:2](C)C(=N)[CH3:1] → C[NH+:2](C)C([NH-])=[CH2:1] ([1,3] hydrogen shift): broken C1–H3; formed N2–H3; activation energy 288 kJ/mol

CC(=[NH:1])[N:2](C)[CH3:3] → C/C([NH:1][CH3:3])=[N:2]\C ([1,3] shift of a group): broken N2–C3; formed N1–C3; activation energy 315 kJ/mol

C[C:1](=N)[N:2](C)[CH3:3] → C[CH:1]=N.C[N:2]=[CH2:3] (fragmentation): broken C1–N2, C3–H4; formed C1–H4; activation energy 396 kJ/mol

CN(C)[C:1]([CH3:2])=[NH:3] → CN(C)[C:1]#[N:3].[CH4:2] (loss of methane): broken C1–C2, N3–H4; formed C2–H4; activation energy 441 kJ/mol

* * *

N#CC([CH2:1][C:3](=O)[OH:4])=[NH:2] → N#CC(=[CH2:1])[NH2:2].O=[C:3]=[O:4] (loss of carbon dioxide): broken C1–C3, O4–H5; formed N2–H5; activation energy 98 kJ/mol

N#CC([CH2:1]C(=O)O)=[NH:2] → N#C/C(=[CH:1]\C(=O)O)[NH2:2] ([1,3] hydrogen shift): broken C1–H3; formed N2–H3; activation energy 252 kJ/mol

N=C(CC(=O)[OH:3])[C:1]#[N:2] → N=C1CC(=O)[O:3][C:1]1=[NH:2] (rearrangement): broken O3–H4; formed C1–O3, N2–H4; activation energy 285 kJ/mol

O=C(O)C[C:1](=[NH:2])[C:3]#[N:4] → O=C(O)C[C:1]#[N:2].[C-:3]#[NH+:4] (fragmentation): broken C1–C3, N2–H5; formed N4–H5; activation energy 296 kJ/mol

N#CC(=N)[CH2:1][C:2](=O)[OH:3] → N#CC(=N)[CH3:1].O=[C:2]=[O:3] (loss of carbon dioxide): broken C1–C2, O3–H4; formed C1–H4; activation energy 313 kJ/mol

* * *

CP(C)[CH2:2][C:1](C(C)(C)C)=[NH:3] → CC(C)(C)[C:1]#[N:3].CP(C)[CH3:2] (fragmentation): broken C1–C2, N3–H4; formed C2–H4; activation energy 403 kJ/mol

CP(C)[CH2:2][C:1](=N)[C:3](C)(C)C → CP(C)[CH:2]=[C:1]=N.C[CH:3](C)C (fragmentation): broken C1–C3, C2–H4; formed C3–H4; activation energy 431 kJ/mol

* * *

N=C(CCO)CC([NH2:1])=[O:2] → N=C(CCO)CC(=[NH:1])[OH:2] ([1,3] hydrogen shift): broken N1–H3; formed O2–H3; activation energy 226 kJ/mol

NC(=O)CC(=[NH:1])[CH2:2]C[OH:3] → NC(=O)C/C([NH2:1])=[CH:2]/C[OH:3] (rearrangement): broken C2–H4, O3–H5; formed N1–H5, O3–H4; activation energy 265 kJ/mol

N[C:2](CC(CCO)=[NH:1])=[O:3] → N[C:2]1([OH:3])CC(CCO)=[N:1]1 (rearrangement): broken N1–H4; formed N1–C2, O3–H4; activation energy 282 kJ/mol

N=C(CCO)[CH2:1][C:2](=O)[NH2:3] → N=C(CCO)[CH3:1].O=[C:2]=[NH:3] (loss of isocyanic acid): broken C1–C2, N3–H4; formed C1–H4; activation energy 364 kJ/mol

N=C(CC(N)=O)[CH2:1][CH2:2][OH:3] → N=C(CC(N)=O)[CH3:1].[CH2:2]=[O:3] (loss of formaldehyde): broken C1–C2, O3–H4; formed C1–H4; activation energy 406 kJ/mol